Loss of hydrogen, calculated (electronic energies, gas phase; products apart; closed-shell steps only; ±0.5 kcal/mol)

(barrier, reaction energy; kcal/mol)
- C/N=C(/C)BN → CC1=NCB1N.[H][H]: 68, 31
- CN(C)/C(S)=C/N → CN(C)C(=S)C=N.[H][H]: 57, 17
- CC(C)[Si](C)(C)CO → CC(C)[Si](C)(C)C=O.[H][H]: 94, 29
- CCC1(C)O[SiH2]CS1 → C[C@@]12CC[Si@@H](CS1)O2.[H][H]: 73, 17
- N#CCCF → N#C/C=C\F.[H][H]: 112, 37
- C1=CNC1 → C1=CN=C1.[H][H]: 86, 62
- OCC1=CB1 → O=CC1=CB1.[H][H]: 96, 29
- CC1CNC(Cl)=N1 → CC1C=NC(Cl)=N1.[H][H]: 100, 31
- N/C=C(/O)CS → N=C/C(O)=C\S.[H][H]: 72, 25
- C/N=C(/C)BN → C=NC(=C)BN.[H][H]: 86, 31
- CC1=C(S)PC1 → C=C1CPC1=S.[H][H]: 57, 35
- C/C(=C(\O)[SiH3])C(C)S → C[C@@H]1C(=O)[SiH2]S[C@@H]1C.[H][H]: 48, -10